Isomers by computed energy, kJ/mol (gas phase, electronic energies; best shapes found)

C#C[C@](C)(Cl)[C@H](N)OC < C#C[C@@](C)(OC)[C@@H](N)Cl < CO[C@@H](N)[C@]1(C)C=C1Cl
0, 6 ± 3, 79 ± 3

COC1=N/C(=C/CCl)C1 < CO/C(C)=N/C#CCCl < C#C/N=C(\CCCl)OC < C=C(N=C=CCCl)OC < CO/C(C)=N/C1=CC1Cl
0, 34 ± 3, 42 ± 3, 50 ± 3, 79 ± 3

CNC[C@@](N)(O)[C@H]1COCS1 < CO[C@](N)(CN)[C@H]1COCS1 < COC(N)(/C=C/OCS)CN
0, 23 ± 3, 103 ± 3

CC/C(C)=C(/O)C(=O)C=O < C=C(C)/C(O)=C(/C=O)OC < C=C(C)C(=O)/C(=C\O)OC
0, 49 ± 2, 50 ± 2

C/C(=C/O)N1CC[SiH2]1 < CC(=C/O)/N=C/C[SiH3] < CC(C=O)/N=C/C[SiH3] < C/C(C=O)=N/CC[SiH3] < C/C(CO)=N/C1C[SiH2]1
0, 34 ± 2, 39 ± 2, 58 ± 2, 132 ± 2

C=C=CC(C)C(=C)N < C=C=CC(C)(N)C=C < C#C[C@H]1[C@H](C)[C@]1(C)N
0, 20 ± 2, 32 ± 2

O=C/C=C(/S)C(Br)SO < O=CCC(=S)C(Br)SO < OS/C(Br)=C1\CCOS1 < OSC(Br)C1=CCOS1 < O=CC[C@H]([S-])[C@@H](Br)[S+]=O
0, 2 ± 3, 29 ± 3, 50 ± 3, 118 ± 9

C[C@H]1CC(=N)[C@](C)(S)[C@@H](C)C1 < C[C@H]1C=C(N)[C@](C)(S)[C@@H](C)C1 < C[C@@H](CC#N)C[C@H](C)[C@@H](C)S < C=C1N[C@H](C)C[C@H](C)[C@@]1(C)S < C=C(C)C[C@H](C)[C@@](C)(S)C=N
0, 3 ± 3, 21 ± 3, 37 ± 3, 101 ± 3

C=C=N/N=C(/Cl)C#N < N=C=C=NN=C=CCl < C#C/N=N\C(Cl)=C=N
0, 193 ± 3, 194 ± 3

C=CN(C)/C(=N\N)C(=C)C < C=CN(C)C1=C(C)CN1N < CC1=C2N(C1)NC(C)N2C < C/N=C\C[NH2+]N1[C-]=C(C)C1
0, 89 ± 3, 93 ± 3, 415 ± 3